Calculated reactions (electronic energies, gas phase; relative to the pair in contact)

{
  "reactant": "CO.[C-]#CC(=O)OC",
  "reactions_kj_mol": [
    {
      "product": "COC=C=C([O-])OC",
      "barrier": 109,
      "error": 1,
      "type": "addition"
    },
    {
      "product": "C#CC(=O)OC.[CH2-]O",
      "barrier": 317,
      "error": 2
    },
    {
      "product": "C=C=C=C([O-])OC.O",
      "barrier": 351,
      "error": 2
    }
  ]
}
{
  "reactant": "C=[N+]([O-])[O-].O=C1C=CC(=O)C(C2CO2)=C1",
  "reactions_kj_mol": [
    {
      "product": "C=[N+]([O-])O.O=C1C=CC([O-])=C/C1=C1/CO1",
      "barrier": 102,
      "error": 4,
      "type": "hydrogen transfer between molecules"
    },
    {
      "product": "C=[N+]([O-])OCO/C=C1/C=C([O-])C=CC1=O",
      "barrier": 224,
      "error": 4
    }
  ]
}
{
  "reactant": "C=[N+]([O-])[O-].CSC(=O)C[N+](=O)[O-]",
  "reactions_kj_mol": [
    {
      "product": "CSC([O-])(C[N+](=O)[O-])C[N+](=O)[O-]",
      "barrier": 37,
      "error": 4,
      "type": "addition"
    },
    {
      "product": "CC[N+](=O)[O-].O=C([S-])C[N+](=O)[O-]",
      "barrier": 235,
      "error": 4,
      "type": "substitution at carbon"
    }
  ]
}